Calculated relative energies of isomers, kcal/mol (electronic energies, gas phase; best shapes found; machine-learned potential, ±0.6 kcal/mol)

CC1=NN=C(O)C1=S < C[C@]12N=NC(=O)[C@H]1S2 < CC12N=NC(O)=C1S2
0.0, 3.0, 44.8

---

NC(=O)C(=O)CCC=O < NC(=O)C1=CCC(O)O1 < NC(=O)C1(O)CC=CO1 < NC(=O)/C(O)=C/CC=O < NC(=O)/C(O)=C\CC=O < NC(=O)C(=O)C/C=C/O < N=C(O)C(=O)CCC=O < NC1(O)OC=CCC1=O < N=C1OC1(O)CCC=O
0.0, 4.0, 5.1, 6.3, 7.9, 9.7, 13.4, 15.9, 42.3